Calculated barriers (electronic energies, gas phase)

From CO[C@]12CN=C(C)[C@@]1(C)C2
* COC1C=NC(C)=C(C)C1, Ea = 52.6 ± 0.7 kcal/mol
* COC1=CNC(C)=C(C)C1, Ea = 63.9 ± 0.7 kcal/mol
* C=C1NC[C@]2(OC)C[C@]12C, Ea = 69.3 ± 0.7 kcal/mol  ([1,3] hydrogen shift)
* CC1=NC=C2CC21C.CO, Ea = 84.8 ± 0.7 kcal/mol  (loss of methanol)


From CCSC(F)(Cl)CCF
* CCS/C(F)=C/CF.Cl, Ea = 45.2 ± 0.6 kcal/mol  (loss of hydrogen chloride)
* CCS/C(F)=C\CF.Cl, Ea = 45.2 ± 0.7 kcal/mol  (loss of hydrogen chloride)
* CCS/C(Cl)=C/CF.F, Ea = 58.4 ± 0.6 kcal/mol  (loss of hydrogen fluoride)
* C=CC(F)(Cl)SCC.F, Ea = 63.3 ± 0.6 kcal/mol  (loss of hydrogen fluoride)
* C=C.FCCC(F)(S)Cl, Ea = 73.3 ± 0.6 kcal/mol  (loss of ethylene)


From C=C(C)[C@]1(C)O[C@@H]1OC
* COC1OCC(C)=C1C, Ea = 46.4 ± 2.0 kcal/mol  ([1,3] shift of a group)
* COC/C(C)=C(/C)C=O, Ea = 52.5 ± 0.4 kcal/mol
* C=C(C)C(C)C(=O)OC, Ea = 55.5 ± 2.0 kcal/mol
* C=C(C)C(=O)C(C)OC, Ea = 56.2 ± 0.4 kcal/mol
* C=C(C)C(=C)C(O)OC, Ea = 56.6 ± 0.4 kcal/mol
* C=C(C)C(C)(C=O)OC, Ea = 71.9 ± 0.4 kcal/mol
* CC1(C)CO[C@H]2O[C@]21C, Ea = 89.2 ± 0.4 kcal/mol


From CC1=C(C)N(N)C1
* C=C(C)/C(C)=N/N, Ea = 23.4 ± 0.5 kcal/mol  (ring opening)
* C/C=C(\C)CN=N, Ea = 54.9 ± 2.1 kcal/mol
* [CH2-]C1=C(C)C[NH+]1N, Ea = 78.5 ± 0.5 kcal/mol  ([1,3] hydrogen shift)


From CS/C=C(\C)C(C)=S
* CSC1SC(C)=C1C, Ea = 22.2 ± 0.6 kcal/mol  (ring closure (ring of 4))
* C=C(S)/C(C)=C/SC, Ea = 54.9 ± 0.6 kcal/mol  ([1,3] hydrogen shift)
* CSC/C(C)=C1\CS1, Ea = 64.5 ± 2.1 kcal/mol


From CCC1OC(C)=CC1(F)F
* CCc1oc(C)cc1F.F, Ea = 54.6 ± 0.7 kcal/mol  (loss of hydrogen fluoride)
* CCC(F)/C(F)=C\C(C)=O, Ea = 66.7 ± 0.7 kcal/mol
* C/C=C/C(F)(F)CC(C)=O, Ea = 75.3 ± 0.7 kcal/mol
* CC[C@]1(F)C=C(C)O[C@H]1F, Ea = 94.8 ± 0.7 kcal/mol


From N#CN1CNCOC1
* C=O.C=[NH+]C[N-]C#N, Ea = 54.9 ± 0.6 kcal/mol  (retro-[4+2] cycloaddition)
* C=NCN(C#N)CO, Ea = 67.8 ± 0.6 kcal/mol


From C/C=C\C(C)(N)S/C=C/CC
* CC[C@H](C=S)[C@H](C)/C=C(\C)N, Ea = 24.0 ± 0.8 kcal/mol  ([3,3] sigmatropic shift)
* C/C=C\C(C)=N.CCCC=S, Ea = 33.4 ± 0.8 kcal/mol
* C/C=C\C(C)=N.CC/C=C/S, Ea = 38.9 ± 2.1 kcal/mol